Easiest reactions found, calculated (gas phase, no zero-point energy; reactants and products apart)

C[C@@H]1[C@H]2ONS[C@@H]12

| product | barrier (kcal/mol) | reaction energy (kcal/mol) | kind |
|---|---|---|---|
| CC(C=O)[CH-][S+]=N | 19.6 ± 0.6 | -28.7 ± 0.5 |  |
| C[C@@H]1[C@@H]([O-])[C@H]1[NH+]=S | 69.2 ± 2.1 | +30.9 ± 2.1 |  |
| C=CC1CSNO1 | 71.5 ± 0.6 | -7.5 ± 0.5 |  |
| CC1=CC1SNO | 80.7 ± 0.5 | +27.4 ± 0.5 |  |

NC(N)C1=CCC1

| product | barrier (kcal/mol) | reaction energy (kcal/mol) | kind |
|---|---|---|---|
| C=CC(=C)C(N)N | 36.9 ± 0.5 | -9.0 ± 0.5 | ring opening |
| N.N=CC1=CCC1 | 58.3 ± 0.5 | +10.1 ± 0.5 | loss of ammonia |
| N.N/C=C1\C=CC1 | 73.5 ± 0.5 | +15.1 ± 0.5 | loss of ammonia |

C=C1CN(C(=S)C#CBr)N1

| product | barrier (kcal/mol) | reaction energy (kcal/mol) | kind |
|---|---|---|---|
| N=C1CN=C(C#CBr)SC1 | 33.5 ± 0.7 | -43.2 ± 0.7 | [3,3] sigmatropic shift |
| C=C1CSC(C#CBr)=NN1 | 39.8 ± 0.7 | -27.1 ± 0.7 | [3,3] sigmatropic shift |
| C=C1C=[N+](C([S-])=C=CBr)N1 | 49.7 ± 0.7 | +20.1 ± 0.7 | [1,5] hydrogen shift |
| [S-]C1=C=C(Br)CC2=[NH+]N1C2 | 54.8 ± 0.7 | +52.7 ± 2.1 | ring closure (ring of 7) |
| S=C(C#CBr)N1CC2CN21 | 64.9 ± 0.7 | +11.4 ± 0.7 |  |

N#COP1CS1.O=C=C=CCCl

| product | barrier (kcal/mol) | reaction energy (kcal/mol) | kind |
|---|---|---|---|
| N=C(OP1CS1)C(=C=O)/C=C/Cl | 27.2 ± 0.8 | -44.5 ± 0.8 | addition |
| N#COP1CS/C(=C\CCl)C1=O | 37.4 ± 0.8 | -42.0 ± 0.8 |  |
| O=C=C(/C=C/Cl)/N=C/OP1CS1 | 41.6 ± 0.9 | -32.4 ± 0.8 | addition |
| N#COP1CC(=O)/C(=C/CCl)S1 | 42.6 ± 2.2 | -60.7 ± 0.8 |  |

[O+]#C[C@@]12[BH2-][C@@H]1C2

| product | barrier (kcal/mol) | reaction energy (kcal/mol) | kind |
|---|---|---|---|
| BC(=C=O)C=C | 24.7 ± 0.4 | -27.3 ± 0.4 |  |
| B[C@@]12C[C@@H]1C2=O | 31.3 ± 0.4 | +7.6 ± 0.5 | [1,3] shift of a group |
| O=C=C1BCC1 | 40.4 ± 0.4 | -25.5 ± 0.4 |  |
| B/C=C\C=C=O | 59.0 ± 2.0 | -16.6 ± 0.5 |  |

N[C@]12C[C@H](C1)[C@@H]([SiH3])O2

| product | barrier (kcal/mol) | reaction energy (kcal/mol) | kind |
|---|---|---|---|
| N=C1CC(C(O)[SiH3])C1 | 52.9 ± 0.6 | +1.7 ± 0.6 |  |
| NC1=C[C@H]([C@H](O)[SiH3])C1 | 53.6 ± 0.6 | +4.0 ± 0.6 |  |
| N[C@]12C[C@H](C[SiH2]O1)C2 | 53.7 ± 0.6 | -50.3 ± 0.6 |  |
| NC1=C[C@@H]([C@H](O)[SiH3])C1 | 53.9 ± 0.6 | +4.5 ± 0.6 |  |
| C=CC([SiH3])OC(=C)N | 59.8 ± 2.1 | +4.1 ± 0.6 |  |